Calculated reaction path (gas phase, no zero-point energy; ±6 kJ/mol)

CCC(O)/C(F)=C/SNS → CC[C@@H](O)[C@H](F)/C=[S+]\N[S-] ([1,5] hydrogen shift)

Reactant (Å):
C 0.87 -0.36 3.03
C 0.90 0.29 1.65
C -0.19 -0.25 0.74
O -1.43 0.16 1.27
C -0.01 0.25 -0.67
F 1.07 -0.30 -1.26
C -0.76 1.13 -1.32
S -0.55 1.66 -2.98
N -0.03 0.29 -3.83
S -1.05 -1.06 -3.94
H 1.65 0.05 3.67
H 1.04 -1.44 2.95
H -0.09 -0.20 3.51
H 1.87 0.12 1.17
H 0.76 1.37 1.73
H -0.11 -1.34 0.71
H -2.13 -0.30 0.80
H -1.60 1.56 -0.79
H 0.92 0.04 -3.61
H -1.05 -1.47 -2.66

Transition state (Å), 114 kJ/mol above it:
C 0.52 -0.41 2.96
C 0.65 0.22 1.58
C -0.19 -0.50 0.54
O -1.55 -0.31 0.88
C 0.06 0.04 -0.86
F 1.34 -0.29 -1.28
C -0.35 1.34 -1.20
S -0.08 1.90 -2.78
N 0.00 0.46 -3.71
S -0.92 -0.88 -3.36
H 1.13 0.12 3.69
H 0.85 -1.45 2.94
H -0.52 -0.39 3.30
H 1.69 0.20 1.25
H 0.33 1.26 1.60
H 0.06 -1.56 0.53
H -2.09 -0.89 0.33
H -1.17 1.78 -0.64
H 0.96 0.24 -3.94
H -0.61 -0.67 -1.66

Product (Å), at +101 kJ/mol:
C 0.54 -0.16 2.99
C 0.62 0.28 1.53
C -0.25 -0.58 0.64
O -1.60 -0.34 0.99
C -0.06 -0.30 -0.85
F 1.26 -0.60 -1.20
C -0.37 1.09 -1.22
S 0.08 1.76 -2.66
N 0.05 0.56 -3.82
S -0.78 -0.87 -3.81
H 1.15 0.49 3.62
H 0.91 -1.18 3.11
H -0.48 -0.13 3.35
H 1.64 0.23 1.17
H 0.29 1.31 1.44
H 0.01 -1.64 0.80
H -2.15 -1.00 0.55
H -0.98 1.71 -0.57
H 0.87 0.60 -4.42
H -0.67 -1.00 -1.45

Changing bonds at start, saddle and product (Å; atoms numbered as listed): S10–H20 1.35, 1.74, 2.37; C5–H20 2.83, 1.26, 1.10